Computed barriers and reaction energies (gas phase, electronic energies; products apart; closed-shell steps only; ±0.6 kcal/mol)

reactant: C(/C(Cc1cccs1)=N\[CH3:1])#[N:2]
product: C(=C(Cc1cccs1)N=[CH2:1])=[NH:2]
bonds: broken C1-H3; formed N2-H3
reaction energy: 28 kcal/mol
barrier: 58 kcal/mol

reactant: C/[N:2]=C(\C#N)[CH2:1]c1cccs1
product: C[NH:2]/C(C#N)=[CH:1]/c1cccs1
bonds: broken C1-H3; formed N2-H3
reaction energy: 1 kcal/mol
barrier: 62 kcal/mol

reactant: C/[N:2]=C(\C#N)[CH2:1][c:3]1scc[cH:4]1
product: C[N:2]1C(C#N)=[CH:1][C@H:3]2SC=C[C@@H:4]12
bonds: broken C1-H5; formed N2-C4, C3-H5
reaction energy: 10 kcal/mol
barrier: 69 kcal/mol

reactant: C/N=[C:2](\C#[N:4])[CH2:1]c1scc[cH:3]1
product: CN=[C:2]=C=[N:4][CH:3]1C=CSC1=[CH2:1]
bonds: broken C1-C2; formed C3-N4
reaction energy: 70 kcal/mol
barrier: 74 kcal/mol

reactant: C/[N:1]=C(\CC1CC1)[OH:2]
product: C[NH:1]C(CC1CC1)=[O:2]
bonds: broken O2-H3; formed N1-H3
reaction energy: -14 kcal/mol
barrier: 32 kcal/mol

reactant: C=CC/C([CH2:1][S:3][CH3:4])=[N:2]/C
product: C=CCC(=[CH2:1])[NH:2]C.[S:3]=[CH2:4]
bonds: broken C1-S3, C4-H5; formed N2-H5
reaction energy: 26 kcal/mol
barrier: 46 kcal/mol

reactant: CSC/[C:1](C[CH:3]=[CH2:4])=N\[CH3:2]
product: CSC[C@@:1]1(N=[CH2:2])C[C@@H:3]1[CH3:4]
bonds: broken C2-H5; formed C1-C3, C4-H5
reaction energy: 7 kcal/mol
barrier: 56 kcal/mol

reactant: C/N=C(\CS[CH3:1])C[CH:2]=[CH2:3]
product: C/N=C1\CS[CH2:1][CH2:3][CH2:2]C1
bonds: broken C1-H4; formed C1-C3, C2-H4
reaction energy: -19 kcal/mol
barrier: 89 kcal/mol

reactant: C/N=[C:2](/[CH2:1][F:3])[SiH3:4]
product: CN=[C:2]=[CH2:1].[F:3][SiH3:4]
bonds: broken C1-F3, C2-Si4; formed F3-Si4
reaction energy: -19 kcal/mol
barrier: 49 kcal/mol

reactant: C/[N:2]=C(\[SiH3])[CH2:1]F
product: C[NH:2]/C([SiH3])=[CH:1]/F
bonds: broken C1-H3; formed N2-H3
reaction energy: 1 kcal/mol
barrier: 62 kcal/mol

reactant: FC/C(=N/[CH3:1])[SiH3:2]
product: FCC(N=[CH2:1])=[SiH2:2].[H:3][H:4]
bonds: broken C1-H3, Si2-H4; formed H3-H4
reaction energy: 51 kcal/mol
barrier: 64 kcal/mol

reactant: [SiH3]/C(=N\[CH3:2])[CH2:1][F:3]
product: [FH:3].[SiH3]C(N=[CH2:2])=[CH2:1]
bonds: broken C1-F3, C2-H4; formed F3-H4
reaction energy: 9 kcal/mol
barrier: 84 kcal/mol

reactant: C/C(=N/[CH3:1])c1scc[cH:2]1
product: C/C(N=[CH2:1])=C1\SC=C[CH2:2]1
bonds: broken C1-H3; formed C2-H3
reaction energy: 17 kcal/mol
barrier: 45 kcal/mol

reactant: C/C(c1cccs1)=[N:1]/[CH3:2]
product: C/C(c1cccs1)=[NH+:1]/[CH2-:2]
bonds: broken C2-H3; formed N1-H3
reaction energy: 27 kcal/mol
barrier: 70 kcal/mol

reactant: [SiH3]/C(=N/[CH3:2])[CH2:1][O:3]c1ccccc1
product: [SiH3]C(N=[CH2:2])=[CH2:1].c1ccc([OH:3])cc1
bonds: broken C1-O3, C2-H4; formed O3-H4
reaction energy: 8 kcal/mol
barrier: 63 kcal/mol

reactant: C/[N:1]=C(\CO[c:2]1cccc[cH:3]1)[SiH3:4]
product: C[N:1]1C(=[SiH2:4])CO[C:2]12C=CC=C[CH2:3]2
bonds: broken Si4-H5; formed N1-C2, C3-H5
reaction energy: 28 kcal/mol
barrier: 73 kcal/mol